Computed reactions, easiest found (gas phase, electronic energies; reactants and products apart; closed-shell steps only; from a machine-learned potential)

reactant: C=COC.CCC#N
product: CC=C=NC(C)OC
barrier: 41.1 ± 0.6 kcal/mol
reaction energy: 5.8 ± 0.6 kcal/mol

reactant: C=COC.CCC#N
product: CC=C=NCCOC
barrier: 53.3 ± 0.6 kcal/mol
reaction energy: 12.5 ± 0.6 kcal/mol

reactant: C=COC.CCC#N
product: CCC(=N)CC1CO1
barrier: 68.1 ± 0.6 kcal/mol
reaction energy: -1.4 ± 0.6 kcal/mol

reactant: C=COC.CCC#N
product: COCCC(C)C#N
barrier: 89.5 ± 0.6 kcal/mol
reaction energy: -18.9 ± 0.6 kcal/mol

reactant: C=COC.N#CCCO
product: COC(C)N=C=CCO
barrier: 44.4 ± 0.7 kcal/mol
reaction energy: 5.1 ± 0.6 kcal/mol

reactant: C=COC.N#CCCO
product: COC(C)OCCC#N
barrier: 45.7 ± 0.6 kcal/mol
reaction energy: -19.9 ± 0.6 kcal/mol

reactant: C=COC.N#CCCO
product: COCCN=C=CCO
barrier: 53.5 ± 0.7 kcal/mol
reaction energy: 11.6 ± 0.6 kcal/mol

reactant: C=COC.N#CCCO
product: COCCOCCC#N
barrier: 63.6 ± 0.6 kcal/mol
reaction energy: -8.9 ± 0.6 kcal/mol

reactant: C=COC.COC#N
product: COC1=NC(OC)C1
barrier: 41.1 ± 0.6 kcal/mol
reaction energy: -20.3 ± 0.6 kcal/mol

reactant: C=COC.COC#N
product: CCC(N=C=O)OC
barrier: 55.2 ± 0.6 kcal/mol
reaction energy: -54.1 ± 0.6 kcal/mol

reactant: C=COC.COC#N
product: C/N=C(\CC=O)OC
barrier: 62.0 ± 2.1 kcal/mol
reaction energy: -37.2 ± 0.6 kcal/mol

reactant: C=COC.COC#N
product: C=CN=C(OC)OC
barrier: 69.3 ± 0.6 kcal/mol
reaction energy: -28.9 ± 0.6 kcal/mol

reactant: C=COC.COC#N
product: C=C(OC)C(=N)OC
barrier: 79.8 ± 0.6 kcal/mol
reaction energy: -25.0 ± 0.6 kcal/mol

reactant: C=COC.COC#N
product: C=COCC(=N)OC
barrier: 83.0 ± 0.6 kcal/mol
reaction energy: -26.8 ± 0.6 kcal/mol

reactant: C=COC.N#Cc1ccc(F)cc1
product: CO[C@@H]1C[C@H]2C=C(F)[C@@H]1C=C2C#N
barrier: 38.6 ± 0.9 kcal/mol
reaction energy: 3.5 ± 0.9 kcal/mol

reactant: C=COC.N#Cc1ccc(F)cc1
product: CO[C@@H]1C[C@@H]2C=C(F)C=CC2=C=N1
barrier: 50.7 ± 0.9 kcal/mol
reaction energy: 41.8 ± 1.0 kcal/mol

reactant: C=COC.N#Cc1ccc(F)cc1
product: CO[C@@H]1CN=C=C2C=CC(F)=C[C@@H]21
barrier: 60.8 ± 0.9 kcal/mol
reaction energy: 47.0 ± 1.0 kcal/mol

reactant: C=COC.N#Cc1ccc(F)cc1
product: C=C(OC)[C@]1(C#N)C=C[C@@H](F)C=C1
barrier: 69.3 ± 0.9 kcal/mol
reaction energy: 14.3 ± 0.9 kcal/mol

reactant: C=COC.N#Cc1ccc(F)cc1
product: CO/C=C\C1C=C(F)C=CC1=C=N
barrier: 83.7 ± 1.1 kcal/mol
reaction energy: 34.9 ± 0.9 kcal/mol

reactant: C=COC.N#Cc1ccc(F)cc1
product: C=C(OC)C1C=C(F)C=CC1=C=N
barrier: 85.1 ± 1.0 kcal/mol
reaction energy: 30.8 ± 0.9 kcal/mol

reactant: C=COC.N#CCCl
product: COC(C)N=C=CCl
barrier: 38.6 ± 0.6 kcal/mol
reaction energy: 2.8 ± 0.6 kcal/mol

reactant: C=COC.N#CCCl
product: COCCN=C=CCl
barrier: 51.0 ± 0.6 kcal/mol
reaction energy: 9.8 ± 0.6 kcal/mol

reactant: C=COC.N#CCCl
product: N=C(CCl)CC1CO1
barrier: 64.1 ± 0.6 kcal/mol
reaction energy: -9.3 ± 0.6 kcal/mol

reactant: C=COC.N#CCCl
product: C=COC.N=C=CCl
barrier: 68.7 ± 0.6 kcal/mol
reaction energy: 26.1 ± 0.6 kcal/mol

reactant: C=COC.N#CCCl
product: C/N=C(/CCl)CC=O
barrier: 72.3 ± 2.1 kcal/mol
reaction energy: -22.4 ± 0.6 kcal/mol

reactant: C=CC#N.C=COC
product: COC1CCC=C=N1
barrier: 30.5 ± 0.6 kcal/mol
reaction energy: 13.1 ± 0.6 kcal/mol

reactant: C=CC#N.C=COC
product: CO[C@@H]1CC[C@@H]1C#N
barrier: 35.3 ± 2.1 kcal/mol
reaction energy: -20.0 ± 0.6 kcal/mol

reactant: C=CC#N.C=COC
product: COC1CC=C=NC1
barrier: 45.9 ± 2.1 kcal/mol
reaction energy: 20.1 ± 0.6 kcal/mol

reactant: C=CC#N.C=COC
product: C=C=C=NC(C)OC
barrier: 47.8 ± 0.6 kcal/mol
reaction energy: 17.3 ± 0.6 kcal/mol

reactant: C=CC#N.C=COC
product: C=C=C=NCCOC
barrier: 59.3 ± 0.6 kcal/mol
reaction energy: 24.2 ± 0.6 kcal/mol

reactant: C=CC#N.C=COC
product: CO[C@@H]1CC2=N[C@@H]2C1
barrier: 60.0 ± 2.1 kcal/mol
reaction energy: 21.1 ± 0.6 kcal/mol

reactant: C=CC#N.C=COC
product: C=CC(C#N)COC
barrier: 64.1 ± 0.6 kcal/mol
reaction energy: -19.2 ± 0.6 kcal/mol

reactant: C=CC#N.C=COC
product: C=C(CC=C=N)OC
barrier: 68.3 ± 0.6 kcal/mol
reaction energy: -1.2 ± 0.6 kcal/mol

reactant: C=CC#N.C=COC
product: CCC(C#N)CC=O
barrier: 70.0 ± 2.1 kcal/mol
reaction energy: -42.1 ± 0.6 kcal/mol

reactant: C=CC#N.C=COC
product: C=COCCC=C=N
barrier: 87.6 ± 0.6 kcal/mol
reaction energy: 0.1 ± 0.6 kcal/mol

reactant: C=COC.CP(C)C#N
product: C/N=C(\CC=O)P(C)C
barrier: 73.0 ± 2.1 kcal/mol
reaction energy: -12.8 ± 0.6 kcal/mol

reactant: C=COC.CP(C)C#N
product: COC(C)CP(C)C#N
barrier: 81.8 ± 0.6 kcal/mol
reaction energy: -21.5 ± 0.6 kcal/mol

reactant: C=COC.CC#CC#N
product: C=C=C(C#N)C(C)OC
barrier: 36.6 ± 0.7 kcal/mol
reaction energy: -20.7 ± 0.6 kcal/mol

reactant: C=COC.CC#CC#N
product: COC1CN=C=C=C1C
barrier: 46.2 ± 0.7 kcal/mol
reaction energy: 29.9 ± 0.6 kcal/mol

reactant: C=COC.CC#CC#N
product: CO/C=C/C(C)=C=C=N
barrier: 59.7 ± 0.7 kcal/mol
reaction energy: -3.7 ± 0.6 kcal/mol

reactant: C=COC.CC#CC#N
product: CO/C=C/C(C)=C\C#N
barrier: 63.0 ± 0.7 kcal/mol
reaction energy: -41.3 ± 0.6 kcal/mol